Loss of hydrogen fluoride, calculated (electronic energies, gas phase; closed-shell steps only; ±0.03 eV)

(barrier; eV)
CSC(=C=O)C(N)(F)N(C)C>>CSC(=C=O)C(=N)N(C)C.F  0.71
O=C1[SiH2]N[C@H](Cl)[C@@]1(O)F>>F.O=C1[SiH2]NC(Cl)C1=O  2.13
COC[C@H]1C=C[C@@H](N)[C@H](F)O1>>COCC1C=CC(N)=CO1.F  2.43
C=C=C(F)C(C)OC>>C=C=C=C(C)OC.F  3.18
CC[C@](C)(F)[C@H]1NC1=O>>CC/C(C)=C1/NC1=O.F  2.90
O=C1OC(F)NSN1O>>F.O=C1OC=NSN1O  2.41
CC(=S)[C@H](O)[C@@H]1C[C@H]1F>>CC(=S)C(O)C1C=C1.F  3.50
COC(C)(F)N1C=CCN1>>C=C(OC)N1C=CCN1.F  1.77
C[C@H](F)[C@@](C)(O)P>>C=CC(C)(O)P.F  2.42
CC#CC(C)(C)C(C)(F)CO>>C=C(CO)C(C)(C)C#CC.F  2.41
CO[C@H](C)O[C@H](N)F>>COC(C)OC=N.F  1.41
Cc1c(Br)[nH]c(F)c1O>>CC1=C(Br)N=C=C1O.F  3.58
COCN[C@]1(F)O[C@H]1Cl>>COC/N=C1\OC1Cl.F  2.32
CNC(C)(O)/C(F)=C\O>>CNC(C)(O)C#CO.F  3.41
C[C@]1(F)CC=C2[C@H](C1)[C@]2(N)Cl>>C=C1CC=C2[C@H](C1)[C@]2(N)Cl.F  2.56